Easiest reactions found, calculated (electronic energies, gas phase; products apart; closed-shell steps only; machine-learned potential)

# CC(=N)/C=N\O
- C/C(N)=C/N=O: barrier 169 ± 2 kJ/mol, ΔE 24 ± 2 kJ/mol
- CC(=N)[C]NO: barrier 333 ± 2 kJ/mol, ΔE 148 ± 2 kJ/mol

# C#C[C@@H](C)[C@]1(C)CCNSC1
- C#CC(C)C1(C)CC[NH+]([S-])C1: barrier 262 ± 9 kJ/mol, ΔE 72 ± 3 kJ/mol
- C#CC(C)C(C)(C)CSN=C: barrier 451 ± 3 kJ/mol, ΔE 64 ± 3 kJ/mol

# C=C=C(C)N(N)CF
- C=C[C-](C)[N+](=N)CF: barrier 143 ± 2 kJ/mol, ΔE 13 ± 2 kJ/mol
- CC#CC.N/N=C/F: barrier 234 ± 2 kJ/mol, ΔE 53 ± 2 kJ/mol
- C=C=C(C)N([NH3+])[CH-]F: barrier 300 ± 2 kJ/mol, ΔE 299 ± 2 kJ/mol
- CC1=C(C)N(CF)N1: barrier 324 ± 2 kJ/mol, ΔE -31 ± 2 kJ/mol